Lowest calculated barriers found (gas phase, no zero-point energy; reactants and products apart; closed-shell steps only; machine-learned potential, ±0.03 eV)

**C[BH2-]OC(=[NH2+])CCOC**

| product | barrier (eV) | reaction energy (eV) |
|---|---|---|
| CBOC(=N)CCOC.[H][H] | 1.94 | 0.56 |
| BC.CCOC.N=C=O | 4.43 | 1.75 |


**C[SiH](Br)C#N.O=C=C1OCP1**

| product | barrier (eV) | reaction energy (eV) |
|---|---|---|
| C[SiH](Br)C(=N)P1COC1=C=O | 1.87 | -0.12 |


**BC(C(=O)CC)/C(O)=C/C**

| product | barrier (eV) | reaction energy (eV) |
|---|---|---|
| CCC(=O)C1[BH2-][O+]=C1CC | 2.69 | -0.85 |